Lowest calculated barriers found (gas phase, electronic energies; products apart; closed-shell steps only; ±3 kJ/mol)

{
 "reactant": "NCOC(=O)CN[N+](=O)[O-]",
 "reactions_kj_mol": [
  {
   "product": "NCOC(=O)C/N=[N+](\\[O-])O",
   "barrier": 168,
   "reaction_energy": 40,
   "type": "[1,3] hydrogen shift"
  },
  {
   "product": "N=CC(=O)OCN.O=NO",
   "barrier": 208,
   "reaction_energy": 15
  },
  {
   "product": "C=N.NCOC(=O)ON=O",
   "barrier": 308,
   "reaction_energy": 42
  },
  {
   "product": "O=C1C[N-][NH2+]CO1.O=NO",
   "barrier": 319,
   "reaction_energy": 271
  },
  {
   "product": "N=[N+]([O-])OCC(=O)OCN",
   "barrier": 319,
   "reaction_energy": 71,
   "type": "[1,3] shift of a group"
  }
 ]
}


{
 "reactant": "COCC(=O)OCc1ccco1",
 "reactions_kj_mol": [
  {
   "product": "C=C(O)OCc1ccco1.C=O",
   "barrier": 309,
   "reaction_energy": 139,
   "type": "loss of formaldehyde"
  },
  {
   "product": "COC=C=O.OCc1ccco1",
   "barrier": 331,
   "reaction_energy": 209
  },
  {
   "product": "C=O.COCC(=O)c1ccco1",
   "barrier": 349,
   "reaction_energy": 123,
   "type": "loss of formaldehyde"
  },
  {
   "product": "COCC(=O)OC=C=C/C=C\\O",
   "barrier": 360,
   "reaction_energy": 159
  },
  {
   "product": "C=C=CC(=O)COC(=O)COC",
   "barrier": 397,
   "reaction_energy": 117
  }
 ]
}


{
 "reactant": "N#CCOC(=O)COC(F)(F)F",
 "reactions_kj_mol": [
  {
   "product": "N#CCO/C(O)=C\\OC(F)(F)F",
   "barrier": 315,
   "reaction_energy": 115,
   "type": "[1,3] hydrogen shift"
  },
  {
   "product": "C=C=NOC(=O)COC(F)(F)F",
   "barrier": 327,
   "reaction_energy": 245,
   "type": "[3,3] sigmatropic shift"
  },
  {
   "product": "N=C1COC(=O)C1OC(F)(F)F",
   "barrier": 412,
   "reaction_energy": 0
  },
  {
   "product": "N#CC=O.O[C]COC(F)(F)F",
   "barrier": 414,
   "reaction_energy": 341
  }
 ]
}